Easiest reactions found, calculated (electronic energies, gas phase; relative to separate molecules; ±0.7 kcal/mol)

Start: CP(C)C.O=C=C[N+](=O)[O-]
  CP1(C)(C)OC(=O)C=[N+]1[O-]   activation energy 31.8 kcal/mol   ΔE = -63.4 kcal/mol